Computed reactions, easiest found (electronic energies, gas phase; reactants and products apart; closed-shell steps only)

FCc1ccc(C(F)(F)F)cc1.P

| product | barrier (eV) | reaction energy (eV) | kind |
|---|---|---|---|
| F.FC(F)(F)c1ccc(CP)cc1 | 2.95 ± 0.10 | -0.64 ± 0.04 |  |
| FCc1ccc(C(F)(F)F)cc1P.[H][H] | 4.13 ± 0.04 | +0.49 ± 0.04 |  |